Isomers by computed energy, kcal/mol (gas phase, no zero-point energy; best shapes found)

N=C1CC=C(Br)C(O)C1 < C/C=C(/Br)C(O)CC#N < CC(O)/C(Br)=C\CC#N < N=C1CC[C@]2(Br)O[C@@H]2C1 < CC(=N)C/C=C(/Br)C=O < N[C@]12CC(O)=C(Br)[C@H]1C2 < C=C(N)C/C=C(/Br)C=O < N=C(CC=O)C/C=C/Br
0.0, 5.5 ± 0.6, 6.4 ± 0.6, 9.2 ± 0.6, 11.6 ± 0.6, 12.6 ± 0.6, 14.5 ± 0.6, 15.4 ± 0.6

---

CC[C@H]1C[C@@H](C)C=C(C)[C@H]1C < C/C=C/C(C)=C(/C)C(C)CC < CC[C@H](C)[C@]1(C)C(C)=C[C@@H]1C
0.0, 18.3 ± 0.5, 28.0 ± 0.5

---

C=CCC1=C(S)CNS1 < C[C@H]1C[C@]12SNCC2=S < C[C@H]1C[C@]12SNC=C2S
0.0, 1.0 ± 0.6, 7.5 ± 0.6

---

O=C(Cl)C=C=S < O=C=CC(=S)Cl < O=C1C=C(Cl)S1 < O=C=C=C(S)Cl < O=CC1=C(Cl)S1
0.0, 2.5 ± 0.4, 6.3 ± 0.4, 22.6 ± 0.4, 46.4 ± 0.4

---

C/C=C1\S\C1=N\C < C=NC(S)=C=CC < CNC(=S)C1=CC1 < C=NC(S)=C1CC1 < C/N=C(/S)C1=CC1 < CNC(S)=C1C=C1
0.0, 6.2 ± 0.5, 6.9 ± 0.5, 9.6 ± 0.5, 20.6 ± 0.5, 36.0 ± 0.5

---

COC(=C=C=O)C(C)=C=O < C=C1O/C1=C(/C=C=O)OC < COC1=C(C(C)=O)C1=C=O < CO[C@H]1C(=C=O)[C@]12CC2=O
0.0, 44.4 ± 0.4, 45.1 ± 0.4, 52.9 ± 0.4

---

C=CC(O)=C=C=NSC < CSN=C=C=C1OC1C < C/C=C(/[O-])C#C/N=[S+]/C
0.0, 23.8 ± 0.6, 34.0 ± 2.1

---

C=N/C(=C\C)CN < C=C/C(CN)=N/C < C/N=C1\CNC1C < C=C=C(CN)NC < CN1CC=C1CN
0.0, 2.7 ± 0.5, 6.1 ± 0.5, 16.7 ± 0.5, 17.2 ± 0.5

---

C=C/C=C/C(=O)C1CS1 < C=C/C=C/C(C=O)=C/S < C=C/C=C/[C@]12O[C@H]1[C@@H]2S < C=C/C=C/[C-]1[O+]=CC1S
0.0, 2.4 ± 0.6, 60.8 ± 0.6, 68.9 ± 2.1

---

CC1NC12CCCC2 < C=CCC(=C)C(C)N < C=CC[C@]1(C)N[C@@H]1C
0.0, 7.4 ± 0.6, 14.1 ± 0.6